Addition: 15 computed examples (gas phase, no zero-point energy; relative to the pair in contact; machine-learned potential)

(reaction energy, barrier; kJ/mol)
C#Cc1ccncc1.[F-] | FC=C=C1C=C[N-]C=C1 | -15 ± 3 | 36 ± 3
C#Cc1ccncc1.[F-] | [CH-]=C(F)c1ccncc1 | 11 ± 3 | 44 ± 3
C#CC=O.C=C[O-] | C=COC=C=C[O-] | -14 ± 1 | 44 ± 1
C#CC=C.[OH3+] | C=C/C=C/[OH2+] | -63 ± 1 | 72 ± 1
C#CCCl.C=[NH2+] | C[NH2+]C=C=CCl | -40 ± 2 | 158 ± 2
C#CF.CC#[O+] | C=C=[O+]C(=C)F | -7 ± 2 | 116 ± 2
C#CCF.[C-]#N | N#C/C=[C-]\CF | -37 ± 2 | 66 ± 2
C#CCO.C=C[O-] | C=CO/C=[C-]\CO | 88 ± 1 | 107 ± 1
C#CCF.C=[O+]C | C=[O+]CC(=C)CF | -132 ± 2 | 62 ± 2
C#CCCl.C=[NH2+] | [NH2+]=C/C=C/CCl | -181 ± 2 | 146 ± 2
C#C[Si](C)(C)C.C=[O+]C | C=C(/C=[O+]\C)[Si](C)(C)C | -147 ± 3 | 71 ± 3
C#Cc1ccc(C(F)(F)F)cc1.[Cl-] | FC(F)(F)c1ccc(/[C-]=C/Cl)cc1 | 99 ± 4 | 103 ± 4
C#COc1ccccc1.[CH2-]C#N | [CH-]=C(CC#N)Oc1ccccc1 | -107 ± 4 | 31 ± 4
C#CC(C)(C)C.C[O-] | [CH-]=C(OC)C(C)(C)C | -21 ± 1 | 26 ± 1
C#CB(O)O.[C-]#N | [CH-]=C(C#N)B(O)O | 8 ± 2 | 102 ± 2